Isomers by computed energy, kJ/mol (gas phase, electronic energies; best shapes found)

C#CC#CCCC(=N)O  0
C#C/C(C=C)=[NH+]/C(=C)[O-]  79 ± 3
C#CC(=C=C)NC(=C)O  94 ± 3

C=C(C#N)CC[SiH2]O  0
N#CC1(O)CC[SiH2]C1  75 ± 2
CC[SiH2]CC(=O)C#N  102 ± 2
C[SiH2]CCC(=O)C#N  102 ± 2

C/C(S)=C1\CCC1C=O  0
CC(=S)C1=CCC1CO  25 ± 3
CC(=S)[C@]12CC[C@H]1[C@@H]2O  52 ± 3

NC1OCC(=O)O1  0
NCOC(=O)C=O  48 ± 2
C=NOCC(=O)O  173 ± 2
O=C1CONCO1  192 ± 2
O=C1C[NH+]([O-])CO1  256 ± 2
OC1=CONCO1  278 ± 2

C/C(N)=C(/C)C(=O)C#CF  0
CC(=N)C1(C)C(=O)/C1=C\F  15 ± 3
C=C(N)/C(C)=C(\O)C#CF  40 ± 3
C=C(C(C)=[NH2+])C([O-])=C=CF  170 ± 9
C=C([NH3+])/C(C)=C(\[O-])C#CF  217 ± 3

CC1=CCC(=N)C(C)(F)O1  0
C=C(F)C(=N)CCC(C)=O  36 ± 3
C/C=C(/C)OC(C)(F)C#N  54 ± 3
CC1=C[C@H]2N[C@H]2[C@](C)(F)O1  65 ± 3
C=C(F)C(=N)C/C=C(/C)O  66 ± 3
C=C[C@H](C)O[C@](C)(F)C#N  68 ± 3
C=C1O[C@](C)(F)[C@]2(N)C[C@H]12  68 ± 3